Calculated reactions, lowest barriers found (gas phase, electronic energies; reactants and products apart; closed-shell steps only; machine-learned potential)

Reactions of CCCN1C=CCCC1

| product | reaction energy (kcal/mol) | barrier (kcal/mol) | kind |
|---|---|---|---|
| C=C.C=C/C=N/CCC | +38.1 ± 0.6 | 60.3 ± 0.7 | retro-[4+2] cycloaddition |
| C1=NCCCC1.C=CC | +18.2 ± 0.6 | 64.4 ± 0.7 | loss of propene |
| C=CCC/C=N/CCC | +13.5 ± 0.6 | 80.9 ± 0.6 |  |

Reactions of ClC1=C(PC2=CC2)S1

| product | reaction energy (kcal/mol) | barrier (kcal/mol) | kind |
|---|---|---|---|
| S=C(Cl)/C=P\C1=CC1 | -33.2 ± 0.6 | 25.8 ± 0.6 |  |
| S=C(Cl)/C=P/C1=CC1 | -38.8 ± 0.6 | 26.7 ± 0.6 |  |
| SC(Cl)=C=PC1=CC1 | -19.4 ± 0.6 | 27.5 ± 0.6 |  |

Reactions of C/C=C(\C=N)CC(=N)C(C)=O

| product | reaction energy (kcal/mol) | barrier (kcal/mol) | kind |
|---|---|---|---|
| C=C(C=N)CC.CC(=O)C#N | +15.7 ± 0.8 | 44.5 ± 0.8 |  |
| CC(=O)C1=[NH+]C(C)/C(=C/[NH-])C1 | +28.7 ± 2.1 | 63.6 ± 2.1 | ring closure (ring of 5) |
| C=C(C=N)C(C)OC(C)=C=N | +40.1 ± 0.8 | 64.8 ± 0.8 | [3,3] sigmatropic shift |
| C/C=C(/C)C=N.CC(=O)C#N | +14.9 ± 0.8 | 97.5 ± 0.8 |  |
| C#N.C/C=C/CC(=N)C(C)=O | +12.5 ± 0.8 | 106.2 ± 2.1 | loss of hydrogen cyanide |

Reactions of C=CC(C=C)N=C=O

| product | reaction energy (kcal/mol) | barrier (kcal/mol) | kind |
|---|---|---|---|
| C=C/C=C\COC#N | +21.8 ± 0.6 | 41.1 ± 0.6 | [3,3] sigmatropic shift |
| C=CC1=NC(=O)CC1 | -17.6 ± 0.6 | 64.1 ± 0.6 |  |
| C=CC1C=NC(=O)C1 | -8.9 ± 0.6 | 64.2 ± 0.6 |  |
| C=C=CC=C.N#CO | +48.2 ± 0.6 | 66.0 ± 0.6 |  |
| C#C.C/C=C/N=C=O | +34.0 ± 0.6 | 69.3 ± 0.6 | loss of acetylene |
| C=C[C@H]1[C@@H]2CN1C2=O | +48.9 ± 0.6 | 77.3 ± 0.6 |  |
| C#C.C=C/C=N\C=O | +52.3 ± 0.6 | 82.5 ± 0.6 | loss of acetylene |

Reactions of S=C=NC1CO1

| product | reaction energy (kcal/mol) | barrier (kcal/mol) | kind |
|---|---|---|---|
| N#CSCC=O | -16.1 ± 0.4 | 49.0 ± 0.5 |  |
| O=CCN=C=S | -20.2 ± 0.4 | 53.3 ± 2.0 |  |
| O=C/C=N\C=S | +0.1 ± 0.4 | 57.3 ± 0.5 |  |
| C=COSC#N | +11.8 ± 0.4 | 62.1 ± 0.6 |  |
| CC(=O)N=C=S | -35.3 ± 0.4 | 62.5 ± 2.1 |  |
| S=C1COC=N1 | -19.9 ± 0.5 | 65.1 ± 0.4 | [1,3] shift of a group |
| S=C/N=C1\CO1 | +18.8 ± 0.4 | 76.4 ± 0.4 | [1,3] hydrogen shift |

Reactions of C[C@H]1OCC(=O)[C@@H](F)N1N

| product | reaction energy (kcal/mol) | barrier (kcal/mol) | kind |
|---|---|---|---|
| CC1N=C(F)C(=O)CO1.N | -16.7 ± 0.7 | 55.9 ± 0.7 | loss of ammonia |
| C=C(O)C(F)N(N)C(C)=O | -15.2 ± 0.7 | 59.3 ± 0.7 |  |
| CC(N=[NH2+])OC/C([O-])=C/F | +58.3 ± 2.1 | 62.0 ± 2.1 | ring opening |
| C[C@H]1OC=C(O)[C@@H](F)N1N | +4.5 ± 0.7 | 75.4 ± 0.7 | [1,3] hydrogen shift |
| CC1OCC2(O)[C-](F)[N+]12N | +57.3 ± 0.8 | 77.6 ± 0.7 |  |
| C=COCC(=O)C(F)NN | +17.5 ± 0.7 | 78.8 ± 0.7 |  |

Reactions of N[C@H]1C=C[C@@H](CF)CC1

| product | reaction energy (kcal/mol) | barrier (kcal/mol) | kind |
|---|---|---|---|
| C=C1C=CC(N)CC1.F | +7.1 ± 0.6 | 61.4 ± 0.6 | loss of hydrogen fluoride |
| C=C.N/C=C/C=C/CF | +39.3 ± 0.6 | 62.7 ± 0.6 | retro-[4+2] cycloaddition |
| FCC1C=CC=CC1.N | +12.4 ± 0.6 | 74.0 ± 0.6 | loss of ammonia |
| C=CC(CF)CCC=N | +18.6 ± 0.6 | 78.2 ± 2.1 |  |
| C=CC(N)C/C=C/CF | +22.6 ± 0.6 | 91.7 ± 0.6 |  |
| CCC(/C=C\C=N)CF | +14.3 ± 0.6 | 105.5 ± 0.6 |  |
| CC/C(=C\C=C\N)CF | +11.7 ± 0.6 | 125.3 ± 0.6 |  |

Reactions of C=C(CN)C(N)=O

| product | reaction energy (kcal/mol) | barrier (kcal/mol) | kind |
|---|---|---|---|
| C=C(CN)C(=N)O | +13.1 ± 0.5 | 46.8 ± 0.5 | [1,3] hydrogen shift |
| C=C1CNC1(N)O | +32.6 ± 0.5 | 65.6 ± 0.5 |  |
| NC(=O)[C@H]1C[C@H]1N | +6.2 ± 0.5 | 79.1 ± 2.1 |  |
| C=CCN.N=C=O | +21.4 ± 0.5 | 82.5 ± 0.5 | loss of isocyanic acid |

Reactions of C=C(C#N)CS.CC1(P)NCO1

| product | reaction energy (kcal/mol) | barrier (kcal/mol) | kind |
|---|---|---|---|
| C[C@]1(P)N[C@H](CC(=C=N)CS)O1 | -5.1 ± 0.8 | 78.0 ± 2.2 | addition |

Reactions of B/C(N)=C(F)\C=C\CN

| product | reaction energy (kcal/mol) | barrier (kcal/mol) | kind |
|---|---|---|---|
| NC/C=C/[C@]1(F)B[C@@H]1N | +36.0 ± 0.7 | 40.2 ± 0.7 |  |

Reactions of CC(C)OC(N)=C=N

| product | reaction energy (kcal/mol) | barrier (kcal/mol) | kind |
|---|---|---|---|
| CC(C)OC(=N)[C]N | +4.5 ± 0.6 | 32.0 ± 0.6 | [1,4] hydrogen shift |
| CC(C)OC(=N)C=N | -30.5 ± 0.6 | 35.3 ± 0.6 | [1,3] hydrogen shift |
| C[C@H]1C[C@@](N)(C=N)O1 | -17.7 ± 0.6 | 43.7 ± 2.1 |  |
| CCC.N#CC(N)=O | -36.3 ± 0.6 | 50.1 ± 2.1 |  |
| CC(C)C(=N)C(N)=O | -54.9 ± 0.6 | 51.1 ± 0.6 | [1,3] shift of a group |
| CC(C)OC(=N)C#N.[H][H] | -7.9 ± 0.6 | 51.5 ± 0.6 | loss of hydrogen |
| CC(C)O.N=C=C=N | +28.1 ± 0.6 | 62.5 ± 0.6 |  |

Reactions of NCC1=C[C@H](N)[C@@H](CCF)O1

| product | reaction energy (kcal/mol) | barrier (kcal/mol) | kind |
|---|---|---|---|
| C=C[C@H]1OC(CN)=C[C@@H]1N.F | +13.9 ± 0.8 | 64.0 ± 0.8 | loss of hydrogen fluoride |
| NCC(=O)CC(N)/C=C/CF | +2.1 ± 0.8 | 69.4 ± 0.8 |  |
| N.NCc1ccc(CCF)o1 | -2.3 ± 0.8 | 70.8 ± 0.8 | loss of ammonia |
| NCC1=[C-][C@H]([NH3+])[C@@H](CCF)O1 | +68.0 ± 0.8 | 75.4 ± 0.8 | [1,3] hydrogen shift |
| N.N/C=C1/C=CC(CCF)O1 | +7.9 ± 0.8 | 76.3 ± 0.8 | loss of ammonia |
| NC=C=C[C@H](N)[C@H](O)CCF | +23.9 ± 0.8 | 88.1 ± 0.8 |  |
| NC[C@@H]1O[C@H](CCF)[C@H]2N[C@H]21 | +14.8 ± 0.8 | 89.7 ± 0.8 |  |